Isomers by computed energy, eV (electronic energies, gas phase; best shapes found)

isomer,energy
COB1COC(=O)C1O,0.00
COB(O)COC=C=O,0.19 ± 0.03
COB1COC(O)C1=O,0.90 ± 0.03
COB(CO)C(=O)C=O,1.15 ± 0.03

isomer,energy
CC1=CCCC(=O)C1,0.00
CC/C=C(/C)C=C=O,1.04 ± 0.01
C=C/C=C(/C)CC=O,1.07 ± 0.01
C[C@]12C=CC[C@@]1(O)C2,1.12 ± 0.01
C[C@]12CC[C@H]1C(=O)C2,1.28 ± 0.01

isomer,energy
CC(=N)C(=O)/C=C/O,0.00
CC(=N)C(O)=C=CO,1.06 ± 0.02
CC(=[NH2+])C(O)=C=C[O-],1.80 ± 0.03

isomer,energy
C[C@@H]1COB(N)[C@]1(O)CC=N,0.00
C[C@@H]1[C@H](O)NB[C@]1(O)CC=N,1.65 ± 0.03
C[C@H](C=O)[C@](O)(BN)CC=N,1.69 ± 0.03